Isomers, calculated energies in kcal/mol (gas phase, electronic energies; best shapes found)

isomer,energy
C/N=C/C(=N)C(C)C(C)C,0.0
CN=C=C(N)C(C)C(C)C,17.8 ± 0.7
C=N/[C-]=C(\[NH3+])C(C)C(C)C,67.3 ± 0.7
C/N=[C-]/C([NH3+])=C(\C)C(C)C,76.1 ± 0.7

---

isomer,energy
C#CC(=S)Br,0.0
S=CC#CBr,7.1 ± 0.4
BrC1=CS[C]1,53.7 ± 2.0
BrC1=C2[CH-][S+]12,68.8 ± 0.3

---

isomer,energy
C/N=C(/ON)C(C)O,0.0
CC(O)/C(=C\N)ON,7.8 ± 0.6
C=N[C@@H](ON)[C@H](C)O,8.5 ± 0.6
C[C@H](O)[C@]1(ON)CN1,15.9 ± 0.6

---

isomer,energy
S=C1CC(=S)C(CS)=N1,0.0
S=C1CC2(S)SCC2=N1,12.1 ± 0.6
SC1=N[C@]23CS[C@@]2(C1)S3,15.5 ± 0.6
SC1=CC2(S)[S+]3CC32[N-]1,15.5 ± 0.6
C=C(S)/N=C1/CSC1=S,19.3 ± 0.6
SSC1=NC2=C(C1)SC2,20.6 ± 0.6
C=C=NC(=S)CC(=S)S,26.7 ± 0.6
SC1=C2CSSC(=N2)C1,66.6 ± 0.6

---

isomer,energy
C[C@H]1C[C@@H](O)S[C@@H](C)O1,0.0
CC(C)OC(C)SC=O,4.0 ± 0.6
C[C@@H](CC=O)O[C@H](C)S,8.8 ± 0.6
C=CO[C@@H](C)C[C@@H](O)S,19.4 ± 0.6

---

isomer,energy
O=C/C(O)=C\S,0.0
O/C=C(/O)C=S,5.2 ± 0.5
O=C1[C@H](O)[C@H]1S,33.3 ± 0.4